Calculated relative energies of isomers, eV (gas phase, no zero-point energy; best shapes found)

isomer,energy
C[Si]1(N)OCO/C(=C/N)O1,0.00
C[Si@]1(N)OCOC(=O)[C@H]1N,0.28 ± 0.03
C[Si@](N)(OC=O)[C@H](N)C=O,0.40 ± 0.03
C[Si](N)(OCO)C(N)=C=O,1.36 ± 0.03
C[Si@](N)(OCO)[C@@H]1NC1=O,1.86 ± 0.03

isomer,energy
N=C1CCCC1C=O,0.00
C=CC(C=O)C(C)=N,0.82 ± 0.02
C[C@H]1CC(=N)[C@@H]1C=O,0.86 ± 0.02
C=CC(C=O)C(=C)N,0.92 ± 0.02
C=C[C@H]1C(=N)C[C@H]1O,1.38 ± 0.02

isomer,energy
C/C=C1/CCCS1,0.00
C=CC(=S)CCC,0.69 ± 0.02
C=CCC(=S)CC,0.83 ± 0.02
CC=C=CCCS,1.46 ± 0.02
CCC1=[S+][CH-]CC1,1.74 ± 0.02

isomer,energy
C[C@H]1C[C@H]2CP2C1,0.00
C[C@H]1C[C@@H]2CP2C1,0.01 ± 0.02
C=C1CC(C)CP1,0.10 ± 0.02
C=C(C)P/C=C/C,0.86 ± 0.02
C=CCPC(=C)C,0.98 ± 0.02

isomer,energy
N=C1CNC[C@H](O)[C@@H]1F,0.00
N#CCNCC(O)CF,0.31 ± 0.03
CNC[C@H](O)[C@H](F)C#N,0.41 ± 0.03
C=C(N)[C@@H](F)[C@@H](O)C=N,0.57 ± 0.03
N/C(=C\F)CNCC=O,0.68 ± 0.03
N=C1C[NH2+]C[C-](O)C1F,3.02 ± 0.03

isomer,energy
CC(C=O)C(=N)C(C)(C)C,0.00
CC1=C(C(C)(C)C)NOC1,1.74 ± 0.03
CC1=C(C(C)(C)C)[NH2+]O[CH-]1,4.11 ± 0.03

isomer,energy
CC1(C)OOCC(=O)C1(N)F,0.00
CC1(C)OOCC1(O)C(=N)F,0.21 ± 0.03
CC1(C)OOC[C@]2(O)N[C@]12F,0.93 ± 0.03
CC(C)(OOC[C]O)C(=N)F,2.95 ± 0.03

isomer,energy
C=C(C)N[SiH](C)COC(N)=O,0.00
C=C(C)N[SiH](C)COC(=N)O,0.80 ± 0.03
CC(C)=N[SiH](C)COC(=N)O,0.81 ± 0.03

isomer,energy
CCC1CCC(C)(C)C1,0.00
C=C(C)CC(CC)CC,0.74 ± 0.02
CCC(CC)[C@H]1C[C@H]1C,1.05 ± 0.02

isomer,energy
[OH+]=CC/C=C/CCF,0.00
[OH+]=CC/C=C\CCF,0.01 ± 0.03
FCC1C=CCC[OH+]1,0.10 ± 0.03
CC(C=[OH+])/C=C\CF,0.14 ± 0.03
OCC[CH+]/C=C\CF,0.79 ± 0.03